Lowest calculated barriers found (electronic energies, gas phase; products apart; ±0.5 kcal/mol)

{"reactant": "CSC1(C)CCO1", "reactions_kcal_mol": [{"product": "C=C(C)SC.C=O", "barrier": 53, "reaction_energy": 12, "type": "retro-[2+2] cycloaddition"}, {"product": "C=C1CCO1.CS", "barrier": 60, "reaction_energy": 24, "type": "loss of methanethiol"}, {"product": "C=C.CSC(C)=O", "barrier": 63, "reaction_energy": -3, "type": "retro-[2+2] cycloaddition"}, {"product": "COCCC(C)=S", "barrier": 75, "reaction_energy": -1}, {"product": "CS/C(C)=C/CO", "barrier": 91, "reaction_energy": -6}, {"product": "CS/C(C)=C\\CO", "barrier": 93, "reaction_energy": -5}]}